Calculated reaction energies (gas phase, no zero-point energy; relative to separate molecules; products apart, ions in contact; from a machine-learned potential)

reactant: N[C@@H:1]1[C@H:2]([Br:3])[C@@H:4]1[C@@H](Cl)C=O
product: [Br-:3].[NH2+]=[CH:1]/[CH:2]=[CH:4]\C(Cl)C=O
bonds: broken C1–C4, C2–Br3
reaction energy: -5 ± 3 kJ/mol

reactant: Cl[C@H]([C@H]1[C@@H](Br)[C@H]1[NH2:1])[CH:2]=[O:3]
product: Cl[C@@H]1[C@H]2[C@@H](Br)[C@H]2[NH:1][C@@H:2]1[OH:3]
bonds: broken N1–H4; formed N1–C2, O3–H4
reaction energy: -26 ± 3 kJ/mol

reactant: O=C[C@H](Cl)[C@@H]1[C@H:2]([NH2:1])[C@@H:3]1Br
product: O=C[C@H](Cl)[C@H]([CH:2]=[NH:1])[CH2:3]Br
bonds: broken N1–H4, C2–C3; formed C3–H4
reaction energy: -45 ± 3 kJ/mol

reactant: N[C@@H]1[C@H](Br)[C@@H:1]1[C@H:2](C=O)[Cl:3]
product: N[C@@H]1[C@H](Br)/[C:1]1=[CH:2]/C=O.[ClH:3]
bonds: broken C1–H4, C2–Cl3; formed Cl3–H4
reaction energy: 105 ± 3 kJ/mol

reactant: N[C@@H]1[C@H](Br)[C@@H]1[C@@H:1](Cl)C=[O:2]
product: N[C@@H]1[C@H](Br)[C@@H]1/[C:1](Cl)=C\[OH:2]
bonds: broken C1–H3; formed O2–H3
reaction energy: 19 ± 3 kJ/mol

reactant: N[C@@H]1[C@H](Br)[C@@H]1[C@@H:1](Cl)[CH:2]=O
product: N[C@@H]1[C@H](Br)[C@@H]1[CH2:1]Cl.[O+]#[C-:2]
bonds: broken C1–C2, C2–H3; formed C1–H3
reaction energy: -1 ± 3 kJ/mol

reactant: C[C@@H]1[C@@H:2](/C=[N:1]/C)[C@H:4](C)[NH:3]1
product: CC(/[CH:2]=C\[NH:1]C)/[N:3]=[CH:4]\C
bonds: broken C2–C4, N3–H5; formed N1–H5
reaction energy: 2 ± 3 kJ/mol

reactant: C/N=C/[C@@H:1]1[C@@H:2](C)[NH:3][C@H:4]1C
product: C/N=C/[CH:1]=[CH:4]/C.C[CH:2]=[NH:3]
bonds: broken C1–C2, N3–C4
reaction energy: 40 ± 3 kJ/mol

reactant: C/N=C/[C@@H:1]1[C@@H](C)N[C@H:2]1C
product: C[N-]/C=[CH:1]\C(C)/[NH+]=[CH:2]\C
bonds: broken C1–C2
reaction energy: 215 ± 9 kJ/mol

reactant: C[C@@H]1N[C@H:3]([CH3:4])[C@H:2]1/C=[N:1]/C
product: CC(N[CH:3]=[CH2:4])/[CH:2]=C/[NH:1]C
bonds: broken C2–C3, C4–H5; formed N1–H5
reaction energy: 7 ± 3 kJ/mol

reactant: C/N=C/[C@H]1[C@H](C)[NH:3][C@@H:1]1[CH3:2]
product: C/N=C/[C@@H]([C@H](C)[NH2:3])[CH:1]=[CH2:2]
bonds: broken C1–N3, C2–H4; formed N3–H4
reaction energy: -11 ± 3 kJ/mol

reactant: NC[CH:1]=[O:2].OCC[CH2:4]N=[O:3]
product: NC[CH:1]([OH:2])[O:3]/N=[CH:4]/CCO
bonds: broken C4–H5; formed C1–O3, O2–H5
reaction energy: -125 ± 3 kJ/mol

reactant: N[CH2:1][CH:2]=O.O=NCCC[OH:3]
product: N[CH3:1].O=NCCC[O:3][CH:2]=O
bonds: broken C1–C2, O3–H4; formed C1–H4, C2–O3
reaction energy: -41 ± 3 kJ/mol

reactant: FC(F)c1cc[n:2][nH:1]1
product: FC(F)c1cc[nH:2][n:1]1
bonds: broken N1–H3; formed N2–H3
reaction energy: -8 ± 2 kJ/mol

reactant: FC(F)[c:1]1ccn[nH:2]1
product: FC(F)[CH:1]1C=CN=[N:2]1
bonds: broken N2–H3; formed C1–H3
reaction energy: 114 ± 2 kJ/mol

reactant: FC(F)c1c[cH:2][n:1][nH]1
product: FC(F)c1c[c-:2][nH+:1][nH]1
bonds: broken C2–H3; formed N1–H3
reaction energy: 210 ± 2 kJ/mol

reactant: FC(F)c1c[cH:3][n:2][nH:1]1
product: FC(F)C(C=[C:3]=[NH:2])=[NH:1]
bonds: broken N1–N2, C3–H4; formed N2–H4
reaction energy: 103 ± 2 kJ/mol

reactant: Oc1cc([CH:1]2[CH2:2][O:3]2)[nH]n1
product: Oc1cc([CH2:1][CH:2]=[O:3])[nH]n1
bonds: broken C1–O3, C2–H4; formed C1–H4
reaction energy: -94 ± 3 kJ/mol

reactant: Oc1c[c:1](C2CO2)[nH:2]n1
product: OC1=C[C@@H:1]([C@H]2CO2)[N:2]=N1
bonds: broken N2–H3; formed C1–H3
reaction energy: 119 ± 3 kJ/mol

reactant: C1OC1c1[nH]nc([OH:2])[cH:1]1
product: C1OC1C1=[NH+]N=C([O-:2])[CH2:1]1
bonds: broken O2–H3; formed C1–H3
reaction energy: 99 ± 3 kJ/mol

reactant: Oc1n[nH]c([CH:2]2[CH2:3][O:4]2)[cH:1]1
product: OC1=NN/C(=[CH:2]/[CH:3]=[O:4])[CH2:1]1
bonds: broken C2–O4, C3–H5; formed C1–H5
reaction energy: -37 ± 3 kJ/mol

reactant: C[CH:1](C#N)N=[S:2].N/[C:3](F)=[CH:4]\C=S
product: C/[C:1](C#N)=N/[S:2][C:3](N)(F)[CH2:4]C=S
bonds: broken C1–H5; formed S2–C3, H5–C4
reaction energy: -124 ± 9 kJ/mol

reactant: CC1=CO[B:1](C)C(=O)[CH2:2]1
product: CC1=[CH:2]C(=O)[BH-:1](C)[O+]=C1
bonds: broken C2–H3; formed B1–H3
reaction energy: 147 ± 3 kJ/mol

reactant: CB1OC=C(C)[CH2:1]C1=[O:2]
product: CB1OC=C(C)[CH:1]=C1[OH:2]
bonds: broken C1–H3; formed O2–H3
reaction energy: -49 ± 3 kJ/mol

reactant: C[B:1]1O[CH:2]=C([CH3:3])CC1=[O:4]
product: C[B-:1]12O[CH:2]1C(=[CH2:3])CC2=[OH+:4]
bonds: broken C3–H5; formed B1–C2, O4–H5
reaction energy: 197 ± 3 kJ/mol

reactant: CB1OC=C([CH3:1])CC1=[O:2]
product: C[B-]1=C([OH:2])CC(=[CH2:1])C=[O+]1
bonds: broken C1–H3; formed O2–H3
reaction energy: 185 ± 9 kJ/mol

reactant: CC1(C)N=C1[SH:3].O=[C:1]1O[O:2]1
product: CC1(C)N=C1[S:3][C:1](=O)O[OH:2]
bonds: broken C1–O2, S3–H4; formed C1–S3, O2–H4
reaction energy: -93 ± 3 kJ/mol

reactant: CC1(C)C([SH:5])=[N:4]1.O=[C:1]1[O:2][O:3]1
product: CC1(C)C(=[S:5]=[O:2])[NH:4]1.O=[C:1]=[O:3]
bonds: broken C1–O2, O2–O3, S5–H6; formed O2–S5, N4–H6
reaction energy: -349 ± 3 kJ/mol

reactant: CC1([C:1]2=[CH:2]C2)S[CH2:4]C=[CH:3]1
product: C[C@]12S[CH:4]=C[C@H:3]1[C:1]21C[CH2:2]1
bonds: broken C4–H5; formed C1–C3, C2–H5
reaction energy: -64 ± 3 kJ/mol

reactant: C1=C[C:2](C2=CC2)([CH3:1])[S:3]C1
product: C1=C([C:2](/C=C\C[SH:3])=[CH2:1])C1
bonds: broken C1–H4, C2–S3; formed S3–H4
reaction energy: 71 ± 3 kJ/mol

reactant: C[C:1]1(C2=C[CH2:2]2)C=CC[S:3]1
product: C[C:1](/C=C\C[SH:3])=C1C=[CH:2]1
bonds: broken C1–S3, C2–H4; formed S3–H4
reaction energy: 92 ± 3 kJ/mol

reactant: CC1([C:1]2=C[CH2:2]2)SC[CH:4]=[CH:3]1
product: C[C@]12SC[CH2:4][C@H:3]1[C:1]21C=[CH:2]1
bonds: broken C2–H5; formed C1–C3, C4–H5
reaction energy: 62 ± 3 kJ/mol

reactant: C#CCc1cc([CH:1]2[CH2:2][O:3]2)n[nH]1
product: C#CCc1cc([CH2:1][CH:2]=[O:3])n[nH]1
bonds: broken C1–O3, C2–H4; formed C1–H4
reaction energy: -94 ± 3 kJ/mol

reactant: C#CCc1cc([CH:1]2[CH2:2][O:3]2)n[nH]1
product: C#CCc1cc([C:1]([CH3:2])=[O:3])n[nH]1
bonds: broken C1–H4, C2–O3; formed C2–H4
reaction energy: -130 ± 3 kJ/mol

reactant: N#CCc1cc(B(O)O)[n:2][nH:1]1
product: N#CCc1cc(B(O)O)[nH:2][n:1]1
bonds: broken N1–H3; formed N2–H3
reaction energy: -23 ± 3 kJ/mol

reactant: N#CC[c:1]1cc(B(O)O)n[nH:2]1
product: N#CC[CH:1]1C=C(B(O)O)N=[N:2]1
bonds: broken N2–H3; formed C1–H3
reaction energy: 108 ± 3 kJ/mol

reactant: OB(O)c1cc([CH2:1][C:2]#[N:3])[nH]n1
product: OB(O)c1cc([CH:1]2[CH:2]=[N:3]2)[nH]n1
bonds: broken C1–H4; formed C1–N3, C2–H4
reaction energy: 170 ± 3 kJ/mol

reactant: OB(O)c1cc(C[C:2]#[N:3])[nH:1]n1
product: OB(O)C1=N[N:1]2C(=C1)C[C:2]2=[NH:3]
bonds: broken N1–H4; formed N1–C2, N3–H4
reaction energy: 139 ± 3 kJ/mol

reactant: N#CCc1c[c:1]([B:2](O)[OH:3])n[nH]1
product: N#CCc1c[c:1]([O:3][BH:2]O)n[nH]1
bonds: broken C1–B2, O3–H4; formed C1–O3, B2–H4
reaction energy: 92 ± 3 kJ/mol

reactant: CCO/C(C=[O:1])=C(\F)[CH2:2]C
product: CCOC(=C/[OH:1])/C(F)=[CH:2]/C
bonds: broken C2–H3; formed O1–H3
reaction energy: 23 ± 3 kJ/mol

reactant: CC/[C:4](F)=C(\C=O)[O:3][CH2:2][CH3:1]
product: CC[CH:4](F)C(C=O)=[O:3].[CH2:1]=[CH2:2]
bonds: broken C1–H5, C2–O3; formed C4–H5
reaction energy: 54 ± 3 kJ/mol

reactant: CCO/[C:1](C=O)=[C:2](\F)C[CH3:3]
product: CCO[C@@:1]1(C=O)[C@H:2](F)C[CH2:3]1
bonds: broken C3–H4; formed C1–C3, C2–H4
reaction energy: 12 ± 3 kJ/mol